Isomers, calculated energies in kcal/mol (gas phase, electronic energies; best shapes found)

C/C=[S+]/C(C)(C)C  0.0
CC(C)(C)[S+]1CC1  1.3 ± 0.5
CC(C)C[S+]1CC1  4.7 ± 0.5

CNC1(C(C)=O)BN(C)C1  0.0
C=C(O)C1(NC)BN(C)C1  10.2 ± 0.7
CNC1(C(C)=O)[BH2-][N+](C)=C1  18.8 ± 0.7
CN1B[C@@]2(C1)N(C)[C@]2(C)O  19.3 ± 0.7
C=[N+](C)/[BH-]=C(\NC)C(C)=O  20.3 ± 2.1

CN1CCOC(N)C1  0.0
C=CN(C)CC(N)O  10.3 ± 0.6
CN(C)CCOC=N  12.8 ± 0.6
CN(CC=N)CCO  15.7 ± 0.6

C[C@@]1(C=C=O)C[C@@H](S)CN1  0.0
CC(=C=C=O)NCC(C)S  7.3 ± 0.7
C[C@@]12C[C@@H](S)CN1/C2=C/O  25.2 ± 0.7
C[C@@]1(C#CO)C[C@@H](S)CN1  29.9 ± 0.7

O=C=NC1C=CC1=O  0.0
O=C1N=C2C=CC2O1  20.2 ± 0.6
O=C1N=C=CC=CO1  21.0 ± 0.6
O=C=NC1(C=O)C=C1  24.1 ± 0.6
O=C=NC1=CC1C=O  27.9 ± 0.6
O=C=NC1=C[C@@H]2O[C@H]12  41.7 ± 0.6

C=CN/C(C)=C(\N)CCC  0.0
C=C/N=C(\C)C(N)CCC  0.1 ± 0.7
CCCC(=N)[C@@]1(C)N[C@H]1C  2.0 ± 0.7